Computed reactions and their energies (electronic energies, gas phase; products apart; machine-learned potential, ±1 kcal/mol)

Reactions of O=P(O)(O)O[C@@H]1CCC[C@@H](C(F)(F)F)C1

| product | reaction energy (kcal/mol) |
|---|---|
| FC(F)(F)C1CC=CCC1.O=P(O)(O)O | 16.8 |

---

Reactions of O=C(O)[C@@H]1CCC[C@@H](OP(=O)(O)O)C1

| product | reaction energy (kcal/mol) |
|---|---|
| O=C(O)C1C=CCCC1.O=P(O)(O)O | 17.2 |
| O=C(O)C1CC=CCC1.O=P(O)(O)O | 16.7 |